Calculated reaction energies (gas phase, no zero-point energy; products apart; machine-learned potential, ±0.6 kcal/mol)

CC(N)(CS)CC=O
- C[C@]1(N)CS[C@H](O)C1: energy change -8 kcal/mol
- C[C@]1(CS)C[C@H](O)N1: energy change +11 kcal/mol
- C/C(=C\C=O)CS.N: energy change +14 kcal/mol
- CC(S)(CN)CC=O: energy change +2 kcal/mol
- C=S.CC(N)CC=O: energy change +30 kcal/mol
- C=C(CS)CC=O.N: energy change +19 kcal/mol
- C.N=C(CS)CC=O: energy change +16 kcal/mol

C[C@H]1C[C@@](C)(Br)[C@H]1C
- Br.C=C1C[C@H](C)[C@@H]1C: energy change +26 kcal/mol
- C=CC(C)(Br)CCC: energy change 0 kcal/mol
- C/C=C(/C)Br.C=CC: energy change +23 kcal/mol
- C=C[C@@H](C)C[C@@H](C)Br: energy change 0 kcal/mol
- C=CC(C)C(C)(C)Br: energy change -1 kcal/mol

C[C@H]1N=C1[BH2-]N1C(=[NH2+])[C@@]1(C)F
- C[C@H]1N=C1BN1[C@H](N)[C@@]1(C)F: energy change -14 kcal/mol
- C[C@H]1N=C1B/N=C(/N)[C@@H](C)F: energy change -36 kcal/mol
- C.CC1N=C1[BH2-][N+]1=C(F)C1=N: energy change +55 kcal/mol

CC1=CC(N)=C(S)C(F)C1
- CC1(F)C=C(N)C(S)=CC1: energy change +4 kcal/mol
- CC1C=C(N)C(S)=C(F)C1: energy change +8 kcal/mol
- NC1=C(S)[C@H](F)C[C@@H]2C[C@H]12: energy change +11 kcal/mol

C[C@H]1S[C@](C)(Cl)N1C
- C/N=C(/C)Cl.CC=S: energy change +15 kcal/mol
- C=CSC(C)(Cl)NC: energy change +4 kcal/mol

C[C@H]1CCCC=C1[C@H](C)Br
- Br.C=CC1=CCCCC1C: energy change +20 kcal/mol
- C=C[C@H](C)/C(=C\C)[C@H](C)Br: energy change +24 kcal/mol